Lowest calculated barriers found (gas phase, electronic energies; reactants and products apart; closed-shell steps only)

product, barrier, reaction energy (kcal/mol)

Reactions of C#CCC(C=C)S/C=C\F
C#CC/C=C\CC(F)C=S	27.1 ± 0.7	-3.7 ± 0.7
C#CC/C=C/CC(F)C=S	29.9 ± 0.7	-4.8 ± 0.7
C#CC/C=C\C.FC=C=S	47.9 ± 0.7	32.3 ± 0.7
C#CC[C-](C=C)/[S+]=C\CF	59.2 ± 0.7	27.5 ± 0.7
C#C[C@H]1[C@H](C)[C@H]1S/C=C\F	77.5 ± 2.1	2.5 ± 0.7

Reactions of O=NOC1CCCCC1
N=O.O=C1CCCCC1	40.5 ± 0.6	10.2 ± 2.1

Reactions of CN1CN2C(=N1)/C2=C(/O)S
CN1C[N-]C(C(O)=[SH+])=C=N1	7.0 ± 0.7	-12.4 ± 2.1

Reactions of O=C(OO)[C@H]1CCC[C@@H]([N+](=O)[O-])C1
O=C(OO)C1C=CCCC1.O=NO	53.5 ± 0.9	20.8 ± 0.9
O=NO[C@@H]1CCC[C@H](C(=O)OO)C1	63.4 ± 0.9	1.5 ± 0.9

Reactions of [N-]=[N+]=NC(=O)[C@H]1CCC[C@H](CN)C1
N#N.NC[C@H]1CCC[C@H](N=C=O)C1	31.9 ± 0.9	-54.6 ± 0.9

Reactions of CC=C=C(O)S.COCCOC
COCCOC(C)/C(C)=C(/O)S	69.7 ± 0.9	-44.1 ± 0.8